Calculated reaction path (gas phase, no zero-point energy; machine-learned potential, ±0.7 kcal/mol)

CCC(C)(S)C=C(C)C → C/C=C(/C)C=C(C)C.S (loss of hydrogen sulfide)

25
reactant, positions in Å
C 0.03 2.05 1.15
C 0.96 1.72 -0.00
C 1.15 0.23 -0.33
C 2.13 0.12 -1.50
S 1.95 -0.53 1.14
C -0.15 -0.42 -0.75
C -1.17 -0.97 -0.08
C -2.34 -1.52 -0.86
C -1.32 -1.12 1.40
H -0.04 3.12 1.28
H 0.38 1.62 2.08
H -0.98 1.67 0.96
H 0.59 2.19 -0.92
H 1.95 2.15 0.18
H 2.30 -0.92 -1.76
H 1.72 0.63 -2.38
H 3.08 0.57 -1.24
H 1.93 -1.79 0.68
H -0.27 -0.39 -1.84
H -3.26 -1.02 -0.57
H -2.48 -2.58 -0.64
H -2.21 -1.41 -1.93
H -0.51 -0.68 1.96
H -1.39 -2.18 1.66
H -2.26 -0.65 1.71

25
transition state, 57.1 kcal/mol above the reactant
C -0.23 2.03 0.94
C 0.95 1.44 0.18
C 0.75 0.44 -0.84
C 1.77 0.41 -1.94
S 2.56 -0.78 1.15
C -0.40 -0.39 -1.02
C -1.27 -0.92 -0.12
C -2.46 -1.69 -0.62
C -1.08 -0.93 1.35
H -0.07 3.10 1.08
H -0.34 1.58 1.93
H -1.16 1.88 0.40
H 1.61 2.21 -0.22
H 1.70 0.92 0.93
H 1.81 -0.56 -2.43
H 1.50 1.16 -2.69
H 2.75 0.65 -1.55
H 3.43 -1.45 1.93
H -0.58 -0.65 -2.06
H -3.37 -1.30 -0.15
H -2.38 -2.74 -0.34
H -2.57 -1.62 -1.70
H -0.08 -0.64 1.65
H -1.25 -1.95 1.72
H -1.82 -0.29 1.84

25
product, +10.7 kcal/mol relative to the reactant
C -0.30 2.12 0.96
C 0.78 1.59 0.08
C 0.65 0.63 -0.86
C 1.81 0.27 -1.75
S 3.14 -1.38 1.35
C -0.60 -0.08 -1.16
C -1.37 -0.79 -0.32
C -2.61 -1.47 -0.82
C -1.08 -0.98 1.13
H -0.30 3.21 0.94
H -0.17 1.82 2.00
H -1.28 1.78 0.63
H 1.76 2.04 0.19
H 2.32 -0.40 0.99
H 2.06 -0.79 -1.66
H 1.55 0.44 -2.80
H 2.70 0.85 -1.52
H 3.45 -0.78 2.51
H -0.88 -0.07 -2.21
H -3.49 -1.13 -0.27
H -2.54 -2.55 -0.66
H -2.78 -1.29 -1.88
H -0.09 -0.62 1.40
H -1.14 -2.04 1.38
H -1.81 -0.46 1.75

Bond lengths, start to saddle to product (Å; atoms in order): C2–H14 1.09, 1.18, 2.67; C3–S5 1.84, 2.95, 3.89; S5–H14 2.84, 1.92, 1.34